Calculated reactions and barriers (gas phase, no zero-point energy; products apart; closed-shell steps only; machine-learned potential)

reactant: C=C(C)[C@H]1[C@@H](C[OH:3])CC[CH:1]=[CH:2]1
product: C=C(C)[C@H]1[C@@H]2CC[CH2:1][C@H:2]1[O:3]C2
bonds: broken O3-H4; formed C1-H4, C2-O3
barrier: 246 ± 2 kJ/mol
reaction energy: -41 ± 2 kJ/mol

reactant: C[C:1]([C@@H]1C=CCC[C@@H]1C[OH:3])=[CH2:2]
product: C[C@@H:1]1[C@@H]2C=CCC[C@@H]2C[O:3][CH2:2]1
bonds: broken O3-H4; formed C1-H4, C2-O3
barrier: 290 ± 2 kJ/mol
reaction energy: -50 ± 2 kJ/mol

reactant: C=C(C)[C@@H]1C=CCC[C@@H:1]1[CH2:2][OH:3]
product: C=C(C)C1C=CCC[C:1]1=[CH2:2].[OH2:3]
bonds: broken C1-H4, C2-O3; formed O3-H4
barrier: 302 ± 2 kJ/mol
reaction energy: 36 ± 2 kJ/mol

reactant: C=C(C)[C@@H:1]1C=C[CH2:3][CH2:2][C@@H]1CO
product: C=C(C)/[C:1](=C/C=[CH2:3])C(CO)[CH3:2]
bonds: broken C1-H4, C2-C3; formed C2-H4
barrier: 431 ± 9 kJ/mol
reaction energy: 74 ± 2 kJ/mol


reactant: O=[C:3]([CH:2]1C=[CH:1]CCC1)[OH:4]
product: C1=[CH:2]CCC[CH2:1]1.O=[C:3]=[O:4]
bonds: broken C2-C3, O4-H5; formed C1-H5
barrier: 196 ± 2 kJ/mol
reaction energy: -17 ± 2 kJ/mol

reactant: O[C:3](C1CC[CH2:2]C=[CH:1]1)=[O:4]
product: O[C:3]1([OH:4])[C@H]2CC[CH:2]=C[C@H:1]21
bonds: broken C2-H5; formed C1-C3, O4-H5
barrier: 244 ± 2 kJ/mol
reaction energy: 150 ± 2 kJ/mol

reactant: O=[C:3](O)[CH:1]1C=C[CH2:2]CC1
product: C1=[CH:1]CC[CH:2]=C1.O=[CH:3]O
bonds: broken C1-C3, C2-H4; formed C3-H4
barrier: 285 ± 2 kJ/mol
reaction energy: 114 ± 2 kJ/mol

reactant: OC([CH:1]1C=CCCC1)=[O:2]
product: OC(=[C:1]1C=CCCC1)[OH:2]
bonds: broken C1-H3; formed O2-H3
barrier: 305 ± 2 kJ/mol
reaction energy: 86 ± 2 kJ/mol

reactant: C1=[CH:1]C(C(=[O:3])[OH:4])CC[CH2:2]1
product: C1=[CH:2]CCC(C([OH:3])=[O:4])[CH2:1]1
bonds: broken C2-H5, O4-H6; formed C1-H6, O3-H5
barrier: 317 ± 2 kJ/mol
reaction energy: -2 ± 2 kJ/mol


reactant: C[C:4]#[C:3]C1CC[CH2:2]C=[CH:1]1
product: C/[CH:4]=[C:3]1\[C@H]2CC[CH:2]=C[C@H:1]21
bonds: broken C2-H5; formed C1-C3, C4-H5
barrier: 229 ± 2 kJ/mol
reaction energy: 20 ± 2 kJ/mol

reactant: C(#[C:3]C1CCC[CH:1]=[CH:2]1)[CH3:4]
product: C(=[C:3]1[C@H]2CCC[CH2:1][C@H:2]21)=[CH2:4]
bonds: broken C4-H5; formed C1-H5, C2-C3
barrier: 245 ± 2 kJ/mol
reaction energy: 81 ± 2 kJ/mol